Lowest calculated barriers found (gas phase, electronic energies; reactants and products apart; closed-shell steps only)

product, barrier, reaction energy (kcal/mol)

# C[C@H]1CC[C@@H](F)[C@@H]1F
CC1=CC(F)CC1.F	59.4 ± 0.6	+9.1 ± 0.6  (loss of hydrogen fluoride)
C[C@H]1CC=C[C@@H]1F.F	61.0 ± 0.6	+12.4 ± 0.6  (loss of hydrogen fluoride)
CC1CCC=C1F.F	64.1 ± 0.6	+13.1 ± 0.6  (loss of hydrogen fluoride)
CC1C=C(F)CC1.F	69.8 ± 0.6	+13.1 ± 0.6  (loss of hydrogen fluoride)
CC1[C@H](F)CC[C@H]1F	84.0 ± 0.6	-0.6 ± 0.6
# CC(=O)[C@H]1O[C@@H]1S(C)(=O)=O
C[C@]1(O)[C@H]2O[C@]21S(C)(=O)=O	61.4 ± 0.7	+40.0 ± 0.7
C=S(=O)(O)C1OC1C(C)=O	64.1 ± 0.7	+46.3 ± 0.7  ([1,3] hydrogen shift)
C/C(O)=C1\OC1S(C)(=O)=O	72.0 ± 0.7	+21.5 ± 0.7  ([1,3] hydrogen shift)
# CSC1CO1.c1cc[nH]c1
CS[C@H](CO)[C@@H]1C=CC=N1	32.4 ± 0.7	-22.8 ± 0.7
CS[C@]1([C@H]2C=CCN2)CO1	62.2 ± 0.7	+1.7 ± 0.7  (addition)
C1=C[C@H](CS[C@H]2CO2)NC1	66.9 ± 2.1	+4.1 ± 0.7  (addition)
CS[C@H]1O[C@@H]1[C@@H]1C=CCN1	68.2 ± 0.7	+1.8 ± 0.7  (addition)